Easiest reactions found, calculated (gas phase, electronic energies; products apart; closed-shell steps only; ±0.02 eV)

Reactions of C[C@H](NN)[C@H](N)F
- CC(C=N)NN.F: barrier 1.81 eV   ΔE 0.62 eV  (loss of hydrogen fluoride)
- C[C-](N[NH3+])C(N)F: barrier 2.84 eV   ΔE 2.71 eV  ([1,3] hydrogen shift)
Reactions of CC1CN(C)C1=S
- C=CC.CN=C=S: barrier 2.42 eV   ΔE 0.64 eV  (retro-[2+2] cycloaddition)
- CSC1=NCC1C: barrier 3.19 eV   ΔE 0.50 eV  ([1,3] shift of a group)
- CC1=C([S-])[NH+](C)C1: barrier 3.63 eV   ΔE 1.27 eV  (hydrogen shift)
- C/N=C/C(C)C=S: barrier 4.19 eV   ΔE 0.59 eV
Reactions of COP1CCNO1
- C=CP(OC)ON: barrier 2.99 eV   ΔE 0.86 eV
- CO/P=C\CNO: barrier 3.33 eV   ΔE 1.57 eV
- C1CPON1.C=O: barrier 3.64 eV   ΔE 1.75 eV  (loss of formaldehyde)
Reactions of COC(N)(CF)SN
- CO.N=C(CF)SN: barrier 2.29 eV   ΔE 0.48 eV  (loss of methanol)
- CO.NS/C(N)=C\F: barrier 2.66 eV   ΔE 0.94 eV  (loss of methanol)
- CF.COC(=N)SN: barrier 4.33 eV   ΔE 0.33 eV  (loss of fluoromethane)